Calculated barriers for different R in [R]C(=O)C=CCO ([1,3] hydrogen shift) (gas phase, no zero-point energy; closed-shell steps only; lowest routes found)

R = dimethylamino: CN(C)C(=O)/C=C/CO → CN(C)C(O)=C=CCO

R,barrier / kcal/mol,reaction energy / kcal/mol
tert-butyl,68.2 ± 0.4,24.7 ± 0.4
fluoromethyl,72.7 ± 0.6,24.5 ± 0.6
trifluoromethyl,76.9 ± 0.7,23.4 ± 0.7
2-furyl,69.5 ± 0.4,27.7 ± 0.5
bromo,79.3 ± 0.5,36.6 ± 0.5
amino,68.1 ± 0.5,39.8 ± 0.5
dimethylamino,65.9 ± 0.6,39.1 ± 0.6
methoxymethyl,72.2 ± 0.4,25.6 ± 0.4
mercapto,69.7 ± 0.5,34.4 ± 0.5
H,71.8 ± 0.2,22.8 ± 0.2
dihydroxyboryl,68.0 ± 0.6,19.0 ± 0.6
cyanomethyl,73.0 ± 0.6,23.1 ± 0.6
trifluoromethoxy,80.3 ± 0.8,39.6 ± 0.8
difluoromethyl,76.5 ± 0.6,24.2 ± 0.6
hydroxymethyl,75.4 ± 0.3,27.7 ± 0.3